Calculated reactions (electronic energies, gas phase; relative to separate molecules; products apart, ions in contact; closed-shell steps only)

CC[C@@H](C)S[CH2:1][C@H](C)[NH2:2] → CC[C@@H](C)S[CH-:1][C@H](C)[NH3+:2] ([1,3] hydrogen shift): broken C1-H3; formed N2-H3; energy change +240 ± 3 kJ/mol   barrier 266 ± 3 kJ/mol

C[C@H](N)C[S:3][C@H:2](C)[CH2:1]C → C/[CH:1]=[CH:2]/C.CC(N)C[SH:3] (fragmentation): broken C1-H4, C2-S3; formed S3-H4; energy change +87 ± 3 kJ/mol   barrier 304 ± 3 kJ/mol

CC[C@@H](C)SC[C@H:1]([CH3:2])[NH2:3] → CCC(C)SC[CH:1]=[CH2:2].[NH3:3] (loss of ammonia): broken C1-N3, C2-H4; formed N3-H4; energy change +78 ± 3 kJ/mol   barrier 313 ± 3 kJ/mol

C[C@H](O)CC[C@@H:1]([SH:2])[Br:3] → CC(O)CC[CH:1]=[S:2].[BrH:3] (loss of hydrogen bromide): broken C1-Br3, S2-H4; formed Br3-H4; energy change +76 ± 2 kJ/mol   barrier 140 ± 2 kJ/mol

C[C@H](O)C[CH2:1][C@@H:2](S)[Br:3] → CC(O)C/[CH:1]=[CH:2]/S.[BrH:3] (loss of hydrogen bromide): broken C1-H4, C2-Br3; formed Br3-H4; energy change +75 ± 2 kJ/mol   barrier 180 ± 2 kJ/mol

C[C@H](O)C[CH2:1][C@@H:2](S)[Br:3] → C[C@H](O)C[C@@H:1]([CH2:2]S)[Br:3] (rearrangement): broken C1-H4, C2-Br3; formed C1-Br3, C2-H4; energy change -4 ± 2 kJ/mol   barrier 260 ± 2 kJ/mol

C[C@H:1]([OH:2])[CH2:3]C[C@@H](S)Br → C/[CH:1]=[CH:3]\CC(S)Br.[OH2:2] (loss of water): broken C1-O2, C3-H4; formed O2-H4; energy change +54 ± 2 kJ/mol   barrier 301 ± 2 kJ/mol

S[C@@H](Br)CC[C@H:2]([CH3:1])[OH:3] → SC(Br)CC[CH:2]=[O:3].[CH4:1] (loss of methane): broken C1-C2, O3-H4; formed C1-H4; energy change +47 ± 2 kJ/mol   barrier 378 ± 2 kJ/mol

C[C@H:1]([OH:2])[CH2:3]C[C@@H](S)Br → C[CH:1]=[O:2].SC(Br)C[CH3:3] (loss of acetaldehyde): broken C1-C3, O2-H4; formed C3-H4; energy change +54 ± 2 kJ/mol   barrier 380 ± 2 kJ/mol

C[C@@H](P)[C@](C)(N)[C@H:2]([CH3:1])[OH:3] → C[C@@H](P)[C@](C)(N)[CH:2]=[CH2:1].[OH2:3] (loss of water): broken C1-H4, C2-O3; formed O3-H4; energy change +67 ± 3 kJ/mol   barrier 320 ± 3 kJ/mol

C[C@H](O)[C@@:1]([C@@H](C)P)([CH3:2])[NH2:3] → C[C@H](O)[C:1]([C@@H](C)P)=[CH2:2].[NH3:3] (loss of ammonia): broken C1-N3, C2-H4; formed N3-H4; energy change +68 ± 3 kJ/mol   barrier 339 ± 3 kJ/mol

C[C@H](O)[C@@:1](C)([NH2:2])[C@H:3](P)[CH3:4] → CC(O)[C-:1](C)[NH3+:2].P[CH:3]=[CH2:4] (fragmentation): broken C1-C3, C4-H5; formed N2-H5; energy change +354 ± 3 kJ/mol   barrier 380 ± 3 kJ/mol

CC[SiH:2]([CH3:3])[SH:4].C[C@@H]1[C@@H](O)N[O:1]1 → CC[Si@H:2]([O+:1]1N[C@H](O)[C@H]1C)[S-:4].[CH4:3] (exchange): broken Si2-C3, S4-H5; formed O1-Si2, C3-H5; energy change -3 ± 3 kJ/mol   barrier 190 ± 3 kJ/mol

CCN1C[C:1](F)=C([O:2][OH:3])C1[OH:4] → CCN1C[C@@:1]2(F)C(=[O:2])[C@@H]1[O:4]2.[OH2:3] (loss of water): broken O2-O3, O4-H5; formed C1-O4, O3-H5; energy change -156 ± 3 kJ/mol   barrier 109 ± 9 kJ/mol

CC[N:1]1CC(F)=C(OO)[CH:2]1[OH:3] → CC[NH:1]C/C(F)=C(/OO)[CH:2]=[O:3] (rearrangement): broken N1-C2, O3-H4; formed N1-H4; energy change +22 ± 3 kJ/mol   barrier 152 ± 3 kJ/mol

CCN1[CH2:1]C(F)=C(OO)[CH:2]1[OH:3] → CCn1[cH:1]c(F)c(OO)[cH:2]1.[OH2:3] (loss of water): broken C1-H4, C2-O3; formed O3-H4; energy change -17 ± 3 kJ/mol   barrier 228 ± 3 kJ/mol

C[C:1](=[NH2+])[CH2:2][CH2:3]C(=O)O → C[CH:1]=[NH2+].O=C(O)[CH:3]=[CH2:2] (fragmentation): broken C1-C2, C3-H4; formed C1-H4; energy change +120 ± 2 kJ/mol   barrier 328 ± 2 kJ/mol

C[C:1](=[NH2+])[CH2:2][CH2:3][C:4](=O)O → C[C:1](=[NH2+])[C:4](=O)O.[CH2:2]=[CH2:3] (loss of ethylene): broken C1-C2, C3-C4; formed C1-C4; energy change +178 ± 2 kJ/mol   barrier 360 ± 2 kJ/mol

O=C(O)CC[C:2]([CH3:1])=[NH2+:3] → O=C(O)CC[C:2]#[NH+:3].[CH4:1] (loss of methane): broken C1-C2, N3-H4; formed C1-H4; energy change +198 ± 2 kJ/mol   barrier 426 ± 2 kJ/mol